[1,3] hydrogen shift: 10 computed examples (electronic energies, gas phase; closed-shell steps only; from a machine-learned potential)

(barrier, reaction energy; kcal/mol)
SCNN1CSC(Cl)C1>>[S-]C[NH2+]N1CSC(Cl)C1  35.7 ± 0.6  26.1 ± 0.6
CPCC(C)=O>>CP/C=C(\C)O  66.0 ± 0.4  9.6 ± 0.4
CC(=O)PCc1ccco1>>C/C(O)=P\Cc1ccco1  49.2 ± 0.7  8.6 ± 0.7
C#CC(=N\NCN)/C(C)=C/O>>C#CC(=N\[N-]C[NH3+])/C(C)=C/O  55.4 ± 0.8  53.2 ± 0.8
NC(=O)PCC1CC1>>N=C(O)PCC1CC1  45.7 ± 0.6  11.7 ± 0.6
C=C(C)/C(C)=[O+]\C(C)(C)C>>C=C(C)C(=C)[OH+]C(C)(C)C  63.7 ± 0.6  17.1 ± 0.4
CCC(=O)C(C)(N)C#N>>C/C=C(/O)C(C)(N)C#N  72.5 ± 0.6  11.2 ± 0.6
CC(=O)/C=C/C=[OH+]>>C=C(O)/C=C/C=[OH+]  72.1 ± 0.4  -6.3 ± 0.3
C#CSN=C=C(F)NN>>C#CS/N=C\C(F)=N\N  45.7 ± 0.6  -30.4 ± 0.6
CC(=O)CCPCC(=O)O>>CC(=O)CCPC=C(O)O  71.5 ± 0.7  20.7 ± 0.7